Addition, calculated (gas phase, electronic energies; relative to separate molecules; machine-learned potential)

(barrier, reaction energy; kcal/mol)
CC/C=N/CN.CC1CC=C1Br → CC[C@@H](/N=C/N)[C@@H]1C[C@@H](C)[C@H]1Br: 29.1 ± 0.8, -40.6 ± 0.8
Nc1ncn(O)n1.O=CC1CCO1 → O[C@@H](Nc1ncn(O)n1)[C@H]1CCO1: 32.0 ± 0.9, -17.8 ± 0.9
CCOPO.FC#CC(F)S → CCOPO/C(F)=C/C(F)S: 37.6 ± 0.8, -51.8 ± 0.8
FC1=C(Br)CC1.NC1C=CCO1 → N[C@@H]1OC=C[C@H]1[C@@]1(F)CC[C@@H]1Br: 39.6 ± 0.8, -35.0 ± 0.8
C=C/C=C(/C)O.CC(C)=NSN → C=C(C)N(CC/C=C(/C)O)SN: 48.0 ± 0.8, -8.9 ± 0.8
C=N/C(C)=C\P.POCCCS → C=N[C@@H](C)[C@@H](P)SCCCOP: 52.9 ± 2.2, -18.1 ± 0.9